Ring closure (ring of 6), calculated reaction energy (gas phase, no zero-point energy; closed-shell steps only)

(reaction energy; kcal/mol)
CC#CCCC(=O)[O-] | CC1=[C-]CCC(=O)O1 | 23.4 ± 0.5
C=C(O)C(=C)/C=N\C#CF | C=C(O)C1=CN=C=C(F)C1 | -13.3 ± 0.7
CC#CCC(C(=O)[O-])C(C)C | CC1=[C-]CC(C(C)C)C(=O)O1 | 23.1 ± 0.6
C#CCC(C(=O)[O-])C(F)(F)F | O=C1OC=[C-]CC1C(F)(F)F | 23.7 ± 0.8
C#CCC(N)C(=O)[O-] | NC1C[C-]=COC1=O | 25.9 ± 0.6
C#C/N=C(/CCl)C(=C)N | NC1=C(CCl)N=C=CC1 | 1.0 ± 0.7
C=C1OCC/C1=N/C#N | C1=NCC2=C(CCO2)N=1 | 40.4 ± 0.6
CC(C(=O)[O-])c1ccco1 | C[C@H]1C(=O)O[C@H]2[CH-]C=C1O2 | 58.6 ± 0.4
C=CC1=NC(C)=CCO1 | CC1=NC2=CCC1CO2 | 54.9 ± 0.6
O=C([O-])C(CO)c1ccco1 | O=C1O[C@H]2[CH-]C=C(O2)[C@H]1CO | 62.5 ± 0.5